Computed activation energies (electronic energies, gas phase; machine-learned potential, ±0.02 eV)

**C#C[C@H]1C(=O)[C@@H]1Br**

| product | barrier (eV) |
|---|---|
| C#C/C=C/C(=O)Br | 0.76 |